Reactions found by calculation (gas phase, electronic energies; reactants and products apart; closed-shell steps only; machine-learned potential)

C[C@H]1C[N:1](C)[C@H](C)[CH2:2]S1 → CC1C[NH+:1](C)C(C)[CH-:2]S1 (hydrogen shift): broken C2–H3; formed N1–H3; activation energy 77.2 ± 0.6 kcal/mol, energy change 66.5 ± 0.6 kcal/mol

C[C@@H]1C[S:3][C@@H:2]([CH3:1])CN1C → CC(C[SH:3])N(C)C[CH:2]=[CH2:1] (rearrangement): broken C1–H4, C2–S3; formed S3–H4; activation energy 78.1 ± 0.6 kcal/mol, energy change 25.4 ± 0.6 kcal/mol

C[C@H]1N(C)C[C@H:1](C)[S:3][CH2:2]1 → CC(N(C)C[CH2:1]C)[CH:2]=[S:3] (rearrangement): broken C1–S3, C2–H4; formed C1–H4; activation energy 83.3 ± 2.1 kcal/mol, energy change 22.8 ± 0.6 kcal/mol

C[C@H]1N(C)C[C@H:1](C)[S:3][CH2:2]1 → C[C@H]1N(C)C[C@H:1](C)[C@H:2]1[SH:3] (rearrangement): broken C1–S3, C2–H4; formed C1–C2, S3–H4; activation energy 105.1 ± 2.1 kcal/mol, energy change 3.2 ± 0.6 kcal/mol

C(=[O:3])[OH:4].NCC[C:1](OO)=[O:2] → NCC[C:1](OO)([OH:2])[O:3]C=[O:4] (addition): broken O4–H5; formed C1–O3, O2–H5; activation energy 17.8 ± 0.7 kcal/mol, energy change 4.0 ± 0.7 kcal/mol

NCCC(=O)O[OH:1].O[CH:3]=[O:2] → NCCC(=O)O[O:1][CH:3](O)[OH:2] (addition): broken O1–H4; formed O1–C3, H4–O2; activation energy 38.3 ± 0.7 kcal/mol, energy change -0.4 ± 0.7 kcal/mol

CC(C)[C:1](C)([CH3:2])[O:3]C=[NH:4] → C(=[O:3])[NH2:4].CC(C)[C:1](C)=[CH2:2] (fragmentation): broken C1–O3, C2–H5; formed N4–H5; activation energy 51.0 ± 0.7 kcal/mol, energy change 3.8 ± 0.6 kcal/mol

CC(C)C(C)(C)[O:1][CH:2]=[NH:3] → CC(C)C(C)(C)[OH:1].[CH:2]#[N:3] (loss of hydrogen cyanide): broken O1–C2, N3–H4; formed O1–H4; activation energy 64.4 ± 0.6 kcal/mol, energy change 10.8 ± 0.6 kcal/mol

CC(C)[C:1](C)(C)[O:2]C=[NH:3] → CC(C)[C:1](C)(C)[NH:3]C=[O:2] ([1,3] shift of a group): broken C1–O2; formed C1–N3; activation energy 72.1 ± 0.6 kcal/mol, energy change -15.6 ± 0.6 kcal/mol

CC(C)C(C)(C)[O:1][CH:2]=N → CC(C)C(C)(C)[OH:1].[NH+]#[C-:2] (fragmentation): broken O1–C2, C2–H3; formed O1–H3; activation energy 75.0 ± 0.7 kcal/mol, energy change 26.0 ± 0.6 kcal/mol

CC(C)[C:1](OC=N)([CH3:2])[CH3:3] → CC(C)[C:1](OC=N)=[CH2:3].[CH4:2] (loss of methane): broken C1–C2, C3–H4; formed C2–H4; activation energy 94.0 ± 2.1 kcal/mol, energy change 21.7 ± 0.6 kcal/mol

C[CH:1](C)[C:2](C)(C)[O:3][CH:4]=N → C[C:2](C)=[O:3].C[CH:1](C)[CH:4]=N (loss of acetone): broken C1–C2, O3–C4; formed C1–C4; activation energy 99.3 ± 0.6 kcal/mol, energy change 10.8 ± 0.6 kcal/mol